Loss of ethane: 12 computed examples (gas phase, no zero-point energy; products apart; closed-shell steps only)

(barrier, reaction energy; kJ/mol)
CCC(O)(Cl)C(P)=S>>CC.O=C(Cl)C(P)=S  398 ± 2  63 ± 2
C=C(CC)PCCC>>C=PC(=C)CC.CC  369 ± 9  87 ± 2
CCC/C(CC)=N\N>>C=C(CC)N=N.CC  293 ± 2  111 ± 2
CC[SiH](C)C(C)(CC)CC>>C=C(CC)[SiH](C)CC.CC  356 ± 9  77 ± 3
CCC(O)NP>>CC.O/C=N\P  430 ± 2  65 ± 2
CCC(N)(C=O)/C(N=O)=N\O>>CC.NC(C=O)=C(N=O)N=O  272 ± 3  89 ± 3
CC[C@H](S)[C@H](C)C(O)(O)OC>>CC.COC(O)(O)C(C)C=S  360 ± 3  90 ± 3
CCC(O)(C=O)CF>>CC.O=CC(=O)CF  407 ± 2  88 ± 2
C=CCOC(F)(CC)CC>>C=CCO/C(F)=C/C.CC  504 ± 3  119 ± 3
C#CC(N)([SiH3])CC>>C#CC(=N)[SiH3].CC  436 ± 2  78 ± 2
CCC(O)NP>>CC.O=CNP  346 ± 2  2 ± 2
CCS/C(=C(\C)CC)C(C)O>>C=C(CC)C(=S)C(C)O.CC  258 ± 3  68 ± 3